Loss of hydrogen sulfide, calculated barrier and reaction energy (electronic energies, gas phase; reactants and products apart; closed-shell steps only; ±0.03 eV)

barrier, reaction energy in eV
- BC1=C(C)[C@H](C)C[C@H]1S → BC1=CCC(C)=C1C.S: 1.94, +0.75
- BC1=C(C)[C@H](C)C[C@H]1S → BC1=CCC(C)C1=C.S: 2.72, +0.92
- C=C(C)OC(O)(S)CC → C=C(C)OC(=O)CC.S: 1.45, -0.27
- C=CC/N=C(\S)CS → C=CC/N=C1/CS1.S: 2.10, +1.18
- NCC(O)(F)S → NCC(=O)F.S: 1.95, +0.10
- CC(C)(S)CC=O → C=C(C)CC=O.S: 2.99, +0.92
- CC(N)(CO)SCCS → C=CSC(C)(N)CO.S: 3.26, +0.85
- CC(=N)CPS.NNC(O)S → CC(=N)CPS.N/N=C/O.S: 2.32, +0.28
- COC(CS)CNO → C=C(CNO)OC.S: 3.35, +0.72
- CC(C)(S)CC=O → CC(C)=CC=O.S: 2.75, +0.73